Isomers by computed energy, kcal/mol (gas phase, no zero-point energy; best shapes found; ±0.6 kcal/mol)

| isomer | energy |
|---|---|
| O=C1CC2OCCC2=N1 | 0 |
| C=C1OCC/C1=N/C=O | 15 |
| O=C=N[C@]12CCO[C@H]1C2 | 15 |
| C=C[C@]1(N=C=O)C[C@@H]1O | 22 |

| isomer | energy |
|---|---|
| CCC(CC)C(=O)P | 0 |
| CCC(CC)C(O)=P | 4 |
| CCC(CC)=C(O)P | 9 |
| CCC1(CC)PC1O | 10 |

| isomer | energy |
|---|---|
| C[C@H]1[C@@H](C)CC(=N)[C@@H]1C | 0 |
| CC(C)[C@H](C)[C@@H](C)C#N | 0 |
| CC[C@@H](C)[C@@H](C)CC#N | 1 |
| C=CC(C)C/C(N)=C\C | 23 |

| isomer | energy |
|---|---|
| C[C@H]1S[C@@H](C)C(=C=O)C1(C)C | 0 |
| CC1SCCC(=C=O)C1(C)C | 0 |
| C[C@H]1S[C@@H](C)[C@]2(C=O)C[C@]12C | 3 |
| C/C=C(/C=O)C(C)(C)C(C)=S | 16 |
| C=CC(=C=O)C(C)(C)C(C)S | 20 |
| C=C(C)[C@@H](C)S[C@@H](C)C=C=O | 21 |

| isomer | energy |
|---|---|
| O=C(O)CCC(Br)c1ccco1 | 0 |
| O=C1CC[C@H](Br)[C@@H]2OC=C[C@H]2O1 | 16 |
| OC1(O)CCC(Br)=C2OC=CC21 | 22 |
| C=C=CC(=O)C(Br)CCC(=O)O | 26 |

| isomer | energy |
|---|---|
| CC(Br)/C=C/c1ccc(Cl)cc1 | 0 |
| C=CC(Br)Cc1ccc(Cl)cc1 | 4 |
| ClC1=C[C@H]2C[C@@H]3[C@H](Br)CC2=C[C@H]13 | 61 |
| ClC1=C[C@H]2C[C@@H]3[C@@H](Br)CC2=C[C@H]13 | 61 |

| isomer | energy |
|---|---|
| C=C1[C@H](O)[C@@H](N)N[C@]1(S)CCl | 0 |
| C/C(=C/O)C([S-])(CCl)NC=[NH2+] | 1 |
| C/C(=C/O)C(S)(CCl)NC=N | 1 |

| isomer | energy |
|---|---|
| CNC1(N)N=NCO1 | 0 |
| CC1(N)N=NCON1 | 39 |
| C=C(N)NOCN=N | 58 |

| isomer | energy |
|---|---|
| C[C@]1(O)OCS[C@]1(C)N | 0 |
| CC(=O)C(C)(N)SCO | 3 |
| CC(=N)C(C)(O)OCS | 12 |

| isomer | energy |
|---|---|
| N#CCC(Br)CC(N)=O | 0 |
| N#CCC(CBr)C(N)=O | 1 |
| N#CC(Br)CCC(N)=O | 5 |
| N#CCC(Br)CC(=N)O | 14 |
| N=C1CC(Br)C=C(N)O1 | 19 |
| N#CCC(Br)/C=C(\N)O | 21 |
| N[C@]1(O)C[C@H](Br)C=C=N1 | 62 |